Computed reactions and their energies (electronic energies, gas phase; reactants and products apart; closed-shell steps only; ±0.6 kcal/mol)

CS/C(C)=C/C(C)CS
1. C/C=C/C(C)SC.C=S; ΔE = 27.7 kcal/mol
2. C/C=C\C(C)SC.C=S; ΔE = 28.8 kcal/mol
3. CS[C@]1(C)C[C@H](C)CS1; ΔE = -17.2 kcal/mol
4. CS[C@]1(C)C[C@@H](C)CS1; ΔE = -18.2 kcal/mol
5. CS[C@H](C)[C@@H]1SC[C@H]1C; ΔE = -2.0 kcal/mol
6. CS[C@H](C)[C@@H]1SC[C@@H]1C; ΔE = 0.1 kcal/mol
7. C=C(C)/C=C(\C)SC.S; ΔE = 17.1 kcal/mol
8. C=S.CC/C=C(\C)SC; ΔE = 29.0 kcal/mol

* * *

C=C=NC(=O)Br.CCC1(P)CC1
1. CCC1(PC/C=N/C(=O)Br)CC1; ΔE = -36.2 kcal/mol

* * *

CN1CONC(=O)N1
1. CN1CONC(O)=N1; ΔE = 13.1 kcal/mol
2. C=[N+](C)NC(=O)N[O-]; ΔE = 49.8 kcal/mol
3. CN1CON=C(O)N1; ΔE = 8.2 kcal/mol
4. C=NCONC(=N)O; ΔE = 1.9 kcal/mol
5. CN(C=O)NC(=N)O; ΔE = -40.5 kcal/mol
6. C/N=C\ONC(=N)O; ΔE = -1.9 kcal/mol
7. C/N=C/ONC(=N)O; ΔE = -8.4 kcal/mol

* * *

CC(C)(C=O)CON
1. CC1(C)CONC1O; ΔE = -7.2 kcal/mol
2. CC(C)CONC=O; ΔE = -7.6 kcal/mol